Substituent effects on [R]CC(=O)OC with hydroxide (hydrogen transfer between molecules), computed (gas phase, no zero-point energy; relative to the pair in contact; lowest routes found; from a machine-learned potential)

R = difluoromethyl: COC(=O)CC(F)F.[OH-] → O.[CH2-]OC(=O)CC(F)F

barrier, kcal/mol
CCC(=O)OC.[OH-] → O.[CH2-]OC(=O)CC: 6.7 ± 0.3
COC(C)=O.[OH-] → O.[CH2-]OC(C)=O: 9.0 ± 0.2
COC(=O)Cc1ccc(Cl)cc1.[OH-] → O.[CH2-]OC(=O)Cc1ccc(Cl)cc1: 18.3 ± 0.9
CCCC(=O)OC.[OH-] → O.[CH2-]OC(=O)CCC: 8.5 ± 0.4
COC(=O)CBr.[OH-] → O.[CH2-]OC(=O)CBr: 7.0 ± 0.5
COC(=O)CC(F)F.[OH-] → O.[CH2-]OC(=O)CC(F)F: 11.8 ± 0.7